Ring closure (ring of 5), calculated (gas phase, electronic energies; closed-shell steps only)

(reaction energy; kcal/mol)
- C=C=C(N)[C@H](S)[C@@H](N)CC → C=C1[NH2+][C@@H](CC)[C@@H](S)[C-]1N: 23.9 ± 0.7
- B[C@H](F)[C@H](CN)SC → CS[C@H]1C[NH2+][BH2-][C@@H]1F: -32.8 ± 0.6
- C#CN(C#CCl)[SiH2]C → C[SiH2][N+]1=C=C(Cl)C=[C-]1: 14.7 ± 2.1
- CC1=C(C(=O)N=S)C1 → CC12CC1=C([O-])N=[S+]2: -7.6 ± 2.1